Isomers, calculated energies in kcal/mol (gas phase, no zero-point energy; best shapes found)

isomer,energy
C=C1[C@@H]2C[C@@H]2P1Cl,0.0
C=C/C=P/C(=C)Cl,11.9 ± 0.5
C=C/C=P\C(=C)Cl,15.2 ± 0.5
C=C(Cl)P1[C@@H]2C[C@@H]21,29.5 ± 0.5
C/C(Cl)=P\C1=CC1,43.1 ± 0.5
C=C(Cl)PC1=CC1,47.8 ± 0.5
C/C(Cl)=P\C1C=C1,50.0 ± 0.5
C=C(Cl)PC1C=C1,51.7 ± 0.5

isomer,energy
O=C1CCCC1c1ccccc1,0.0
OC1=C(c2ccccc2)CCC1,5.7 ± 0.5
CCCC(=C=O)c1ccccc1,18.8 ± 0.5
O=CCC/C=C/c1ccccc1,19.2 ± 0.5
O=C[C@@H]1CC[C@@H]1c1ccccc1,25.2 ± 0.5
C1=CC2=C3CCC[C@@H]3O[C@H]2C=C1,42.7 ± 0.5

isomer,energy
CC1=CCC(CO)=C1,0.0
CC1=CC(CO)=CC1,0.2 ± 0.3
CC1=CC(CO)C=C1,1.9 ± 0.3
CC1=CC2(CC1)CO2,12.5 ± 0.3
CC1=CCC2(CO2)C1,13.5 ± 0.3

isomer,energy
CO[C@@H]1CC[C@H](c2cccs2)C1=O,0.0
COC1CCC(c2cccs2)=C1O,1.3 ± 0.9
COC1CC/C(=C2\C=CCS2)C1=O,7.0 ± 0.9
CO[C@@H]1CC/C=C2/C=C[C@H](S2)C1=O,36.8 ± 0.9